Lowest calculated barriers found (electronic energies, gas phase; relative to separate molecules; products apart, ions in contact; closed-shell steps only)

reaction, reaction energy, barrier (kcal/mol)
C1=CNC=NC1.ClCC12C=C1C2 >> ClCC1=C[C@@]2(C1)[C@@H]1CN=CN[C@@H]12  -61 ± 1  4 ± 1
FCCC1=NCOCC1 >> C=NC(=C)CCF.C=O  38 ± 1  53 ± 1
FCCC1=NCOCC1 >> C=CC1=NCOCC1.F  11 ± 1  62 ± 1
FCCC1=NCOCC1 >> FC/C=C1\CCOCN1  8 ± 1  69 ± 1
FCCC1=NCOCC1 >> C=C/C(CCF)=N\CO  15 ± 1  71 ± 1
C=C/N=N/C(Cl)(Cl)OC >> CO/C(Cl)=N/N=C\CCl  -16 ± 1  38 ± 2
C=C/N=N/C(Cl)(Cl)OC >> COC(Cl)(Cl)N1CC=N1  5 ± 1  39 ± 1
C=C/N=N/C(Cl)(Cl)OC >> C=C/N=N/C(Cl)=[O+]\C.[Cl-]  39 ± 1  47 ± 1
C=C/N=N/C(Cl)(Cl)OC >> C=CN1COC(Cl)=N1.Cl  -5 ± 1  49 ± 1
C=C/N=N/C(Cl)(Cl)OC >> C=CN1COC(Cl)(Cl)N1  -11 ± 1  64 ± 2
C=C/N=N/C(Cl)(Cl)OC >> C=C=NNC(Cl)(Cl)OC  7 ± 1  72 ± 1
COSC(=O)OC >> C=O.COC(O)=S  6 ± 1  62 ± 1
COSC(=O)OC >> COSC.O=C=O  -14 ± 1  86 ± 2
C/C=C(\F)Cl.CSCN >> CSC[NH2+]C(C)[C-](F)Cl  41 ± 1  52 ± 1
C/C=C(\F)Cl.CSCN >> CCC(F)(Cl)CSCN  -30 ± 1  92 ± 1
NC1=NC[C@@H]2SC=C[C@H]2C1 >> N=C1C[C@@H]2C=CS[C@H]2CN1  2 ± 1  45 ± 1
NC1=NC[C@@H]2SC=C[C@H]2C1 >> NC1=NC[C@H]2[C@H](C=S)[C@H]2C1  19 ± 1  60 ± 1
NC1=NC[C@@H]2SC=C[C@H]2C1 >> C[C@@H]1C=CS[C@H]1CN=C=N  16 ± 1  96 ± 1
CNNC(=O)C(=O)S >> C/[NH+]=N/C([O-])=C(\O)S  32 ± 1  37 ± 1
CNNC(=O)C(=O)S >> CNNC(=O)C(O)=S  1 ± 1  37 ± 1
CNNC(=O)C(=O)S >> C=N.N=C(O)C(=O)S  11 ± 1  57 ± 1
CNNC(=O)C(=O)S >> CN1NC(=O)C1(O)S  26 ± 1  69 ± 1
CNNC(=O)C(=O)S >> C=N.NC(=O)C(=O)S  -4 ± 1  87 ± 2
COC(CC(C)C)NO >> CC(C)C/C=N/O.CO  7 ± 1  55 ± 1
COC(CC(C)C)NO >> CC(C)C/C=N\O.CO  7 ± 1  55 ± 1
COC(CC(C)C)NO >> COC(=N)CC(C)C.O  -38 ± 1  64 ± 1
COC(CC(C)C)NO >> CC(C)/C=C/NO.CO  20 ± 1  66 ± 1
COC(CC(C)C)NO >> CC(C)C.CO/C=N\O  12 ± 1  105 ± 1